Hydrogen shift: 12 computed examples (electronic energies, gas phase; closed-shell steps only)

(reaction energy, barrier; kcal/mol)
CC1NC(=S)C(N)(N)N1C>>CC1N=C([S-])C(N)(N)[NH+]1C  22.4 ± 0.7  62.2 ± 0.7
CC1[BH2-]OC(C(=O)S)=[N+]1C>>C[C@@H]1BO[C@H](C(=O)S)N1C  -12.2 ± 0.7  42.8 ± 0.7
CC[C@@]1(CCl)NCON[C@H]1C>>CCC1(CCl)[NH2+]CON[C-]1C  81.3 ± 0.8  85.9 ± 0.8
C=CC1=NOCN1C>>C=C[C-]1NOC=[N+]1C  45.3 ± 0.6  68.9 ± 0.6
OCC1=CCCO1>>OCC1=C[CH-]C[OH+]1  70.6 ± 0.3  85.0 ± 0.3
C=C1NBC(C)CN1C>>C=C1N=[BH-]C(C)C[NH+]1C  40.4 ± 0.6  71.4 ± 0.7
CC1NC(=S)C(N)(N)N1C>>CC1=[N+](C)C(N)(N)C([S-])N1  14.0 ± 0.7  81.9 ± 0.7
BrC1=C=CNSN=N1>>BrC1=C=CN=[S+]N[N-]1  16.4 ± 0.6  49.7 ± 0.7
CN(C)C1(N)N=C(Cl)C(=O)[SiH2]1>>CN(C)C1(N)[NH+]=C(Cl)C([O-])=[SiH]1  31.8 ± 2.2  74.4 ± 0.8
C[C@@]1(C(=O)O)C=CC[C@@H](O)N1>>C[C@@]1(C(=O)O)C=C[CH-][C@@H](O)[NH2+]1  46.9 ± 0.8  65.6 ± 0.8
C=CC1=NOCN1C>>C=CC1[N-]OC=[N+]1C  39.7 ± 0.6  73.0 ± 0.7
C=C1CN(C(C)N)CC1=O>>C=C1C=[N+]([C@@H](C)N)C[C@@H]1[O-]  46.8 ± 0.8  71.6 ± 0.8